Lowest calculated barriers found (electronic energies, gas phase; products apart; ±0.03 eV)

**C/C=C(/C)N(Cl)N(N)O**
- CC/C(C)=N\Cl.NN=O: barrier 1.20 eV; ΔE = -1.10 eV